[1,5] shift of a group: 6 computed examples (gas phase, no zero-point energy; closed-shell steps only)

reaction energy in kJ/mol
C=CC1(O)C=NN=C1Cl → C=CC1(Cl)N=NC=C1O: 1 ± 3
C=C/C=C(/C)OC → CC/C=C\C(C)=O: -87 ± 1
FC(F)=C=C=CCCl → C=CC#CC(F)(F)Cl: -51 ± 2
C#CCc1cnc[nH]1 → C#CC1N=CC(=C)N1: 102 ± 2
OCc1cnc[nH]1 → C=C1C=NC(O)N1: 59 ± 2
C=CC1(O)C=NN=C1Cl → C=CC1=C(Cl)N=NC1O: -12 ± 3